Isomers, calculated energies in kcal/mol (gas phase, electronic energies; best shapes found; machine-learned potential)

| isomer | energy |
|---|---|
| CC/C(C)=C\C=C=O | 0 |
| CCC1(C)[C@H]2C(=O)[C@@H]21 | 24 ± 1 |
| CC[C@]1(C)C2=C(O)[C@@H]21 | 61 ± 1 |
| CC[C@@]1(C)C2=C(O)[C@@H]21 | 61 ± 1 |

| isomer | energy |
|---|---|
| CCC(C)/C(C=S)=C\C=N/C | 0 |
| CCC(C)C(=C=S)C/C=N/C | 1 ± 1 |
| C=N[C@@H](C)C(=C=S)[C@H](C)CC | 3 ± 1 |
| C=NCCC(=C=S)C(C)CC | 5 ± 1 |
| C=N[C@H]1C[C@@]1(C=S)[C@H](C)CC | 6 ± 1 |

| isomer | energy |
|---|---|
| CC[Si](C)(O)PC=S | 0 |
| C[C@H](O)[Si@]1(C)PCS1 | 17 ± 1 |
| C[C@H](O)[Si@H](C)P1CS1 | 31 ± 1 |
| C[C@H](O)[Si@H](C)/P=C/S | 48 ± 1 |
| C[C@H](O)[Si@H](C)PC=S | 48 ± 1 |
| CC([OH2+])[Si](C)=[PH]=C[S-] | 104 ± 1 |

| isomer | energy |
|---|---|
| CC(C)O/C(F)=N\S | 0 |
| CC(C)O/C=N/SF | 7 ± 2 |
| CC(C)OS/N=C\F | 10 ± 2 |
| CC(C)O/C(F)=[NH+]/[S-] | 16 ± 2 |
| CC(C)OC(F)N=S | 24 ± 2 |

| isomer | energy |
|---|---|
| C[C@H]1CC[C@H](Br)C1 | 0 |
| C=CC(C)CCBr | 16 ± 1 |
| C[C@H]1C[C@H]1CCBr | 23 ± 1 |

| isomer | energy |
|---|---|
| CNC1=C(C)CNCC1 | 0 |
| C/C=C(NC)\C(C)=C\N | 6 ± 1 |
| C=C/C(NC)=C(/C)CN | 15 ± 1 |
| C=C[C@H](NC)[C@]1(C)CN1 | 26 ± 1 |

| isomer | energy |
|---|---|
| C=C(C)C1=CC=NCC1=C | 0 |
| C=C1CNC=C2CC(C)=C12 | 19 ± 1 |
| C=C(C)C1=C=CNCC1=C | 43 ± 1 |
| C=C(C)C1=C2C=NCC21C | 48 ± 1 |

| isomer | energy |
|---|---|
| CC#CCCC(=O)OCC | 0 |
| C=C[C@]1(C)OC(=C)O[C@@H]1C | 1 ± 1 |
| C=C=C(C)OC(=C)OCC | 39 ± 1 |

| isomer | energy |
|---|---|
| O=C(O)Cc1ccccc1 | 0 |
| OC(O)=Cc1ccccc1 | 22 ± 1 |
| O=C1CC2=CC=CCC2O1 | 26 ± 1 |
| O=C1C[C@H]2C=CC=C[C@@H]2O1 | 33 ± 1 |
| O[C@H]1C=C2C=CC=C[C@H]2O1 | 50 ± 1 |
| OC1=C[C@H]2C=CC=C[C@@H]2O1 | 59 ± 1 |
| O=C(O)CC1=C=CC=CC1 | 75 ± 1 |

| isomer | energy |
|---|---|
| C/C=C1\CC(O)(F)C=C1C | 0 |
| CC=C=C(C)CCC(=O)F | 16 ± 1 |
| CCC1=C(C)C1CC(=O)F | 31 ± 1 |
| CC#C/C(C)=C/C(C)(O)F | 31 ± 1 |
| CC=C=C(C)[C@H]1C[C@@]1(O)F | 49 ± 1 |